Lowest calculated barriers found (electronic energies, gas phase; reactants and products apart; closed-shell steps only)

C[C@]12ON[C@H]1[C@@H]2S
  CC1(C=S)CNO1   Ea = 60.2 ± 0.5 kcal/mol, energy change -13.3 ± 0.5 kcal/mol
  C[C@H]1ON[C@H]1C=S   Ea = 61.6 ± 0.6 kcal/mol, energy change -11.7 ± 0.5 kcal/mol
  C[C@@H]1ON2[C@H]1[C@H]2S   Ea = 94.4 ± 2.1 kcal/mol, energy change -4.1 ± 0.5 kcal/mol

* * *

C/C=C/C(F)Cl.CC1(C)CC1S
  C[C@H](C[C@@H](F)Cl)S[C@@H]1CC1(C)C   Ea = 47.1 ± 0.9 kcal/mol, energy change -22.9 ± 0.8 kcal/mol
  C[C@H](C[C@@H](F)Cl)[C@]1(S)CC1(C)C   Ea = 82.1 ± 0.8 kcal/mol, energy change -24.6 ± 0.8 kcal/mol

* * *

C=C/C(=C\C)N=C
  C=CC1=NCC1C   Ea = 36.5 ± 0.5 kcal/mol, energy change 0.4 ± 0.5 kcal/mol
  C#N.CC=C=CC   Ea = 57.9 ± 0.5 kcal/mol, energy change 16.5 ± 0.5 kcal/mol
  C=CC(C=C)=NC   Ea = 66.6 ± 0.5 kcal/mol, energy change 1.9 ± 0.5 kcal/mol

* * *

C[C@]1(O)N=CN[C@@H]1O
  CC(=O)C(O)NC=N   Ea = 45.5 ± 0.6 kcal/mol, energy change -0.2 ± 0.6 kcal/mol
  CC(O)(C=O)/N=C\N   Ea = 47.6 ± 0.6 kcal/mol, energy change 5.0 ± 0.6 kcal/mol
  CC1(O)C=NC=N1.O   Ea = 56.1 ± 0.6 kcal/mol, energy change 18.3 ± 0.6 kcal/mol
  C=C1N=CNC1O.O   Ea = 69.0 ± 0.6 kcal/mol, energy change 16.1 ± 0.6 kcal/mol
  C.OC1=NC=NC1O   Ea = 80.3 ± 0.6 kcal/mol, energy change 17.2 ± 0.6 kcal/mol

* * *

CN(S)CCCCCF
  C[NH+]([S-])CCCCCF   Ea = 40.0 ± 0.6 kcal/mol, energy change 6.3 ± 0.6 kcal/mol
  CN(S)C1CCCC1.F   Ea = 94.5 ± 0.7 kcal/mol, energy change -3.6 ± 0.6 kcal/mol

* * *

CBC(O)/C=C(/C)S
  CB/C=C/C(C)=S.O   Ea = 27.3 ± 0.6 kcal/mol, energy change 2.0 ± 0.6 kcal/mol
  CBC(CO)C(C)=S   Ea = 43.4 ± 0.6 kcal/mol, energy change -3.8 ± 0.6 kcal/mol
  C[BH-]([OH2+])C=C=C(C)S   Ea = 73.1 ± 0.6 kcal/mol, energy change 9.8 ± 0.6 kcal/mol

* * *

C=COC(C#N)CN
  NCC=C=NCC=O   Ea = 42.5 ± 0.6 kcal/mol, energy change 13.3 ± 0.6 kcal/mol
  CC=O.N#C/C=C/N   Ea = 48.5 ± 0.6 kcal/mol, energy change -6.7 ± 0.6 kcal/mol
  C=COC=C=N.C=N   Ea = 61.4 ± 0.6 kcal/mol, energy change 54.4 ± 0.6 kcal/mol

* * *

O=C1[C@H](Cl)C(O)=C[C@H]1O
  O=C1C=C(O)[C@@H](Cl)[C@@H]1O   Ea = 43.0 ± 0.7 kcal/mol, energy change -11.9 ± 0.6 kcal/mol
  Cl.O=C1C=C(O)C=C1O   Ea = 45.1 ± 0.6 kcal/mol, energy change 5.4 ± 0.6 kcal/mol
  O.O=C1C=CC(O)=C1Cl   Ea = 56.7 ± 0.6 kcal/mol, energy change 8.7 ± 0.7 kcal/mol
  O=C1C[C@@H](O)C(=O)[C@@H]1Cl   Ea = 67.6 ± 0.6 kcal/mol, energy change -6.6 ± 0.6 kcal/mol
  O=C1[C@@H](Cl)[C@@]2(O)[C@H](O)[C@@H]12   Ea = 70.2 ± 0.8 kcal/mol, energy change 29.0 ± 0.6 kcal/mol
  C=C(O)C(Cl)C(=O)C=O   Ea = 72.2 ± 0.7 kcal/mol, energy change 12.1 ± 0.6 kcal/mol
  O=C1[C@H](Cl)[C@H](O)[C@H]2O[C@@H]12   Ea = 82.6 ± 0.7 kcal/mol, energy change 14.8 ± 0.6 kcal/mol
  O=C=CC(O)C(=O)CCl   Ea = 90.3 ± 0.6 kcal/mol, energy change 10.9 ± 0.6 kcal/mol